Computed reactions, easiest found (electronic energies, gas phase; products apart, ions in contact; closed-shell steps only; machine-learned potential, ±0.6 kcal/mol)

reactant: O=[N+]([O-])/C=C/C#[N+]CO
product: O=[N+](O)C=C=C=NCO
reaction energy: 26 kcal/mol
barrier: 28 kcal/mol

reactant: O=[N+]([O-])/C=C/C#[N+]CO
product: N#[O+].O=CC=C=NCO
reaction energy: -24 kcal/mol
barrier: 41 kcal/mol

reactant: O=[N+]([O-])/C=C/C#[N+]CO
product: O=[N+]([O-])C1C=C=NC[OH+]1
reaction energy: 48 kcal/mol
barrier: 53 kcal/mol

reactant: O=[N+]([O-])/C=C/C#[N+]CO
product: C#[N+]CO.O=[N+]=C=C[O-]
reaction energy: 8 kcal/mol
barrier: 73 kcal/mol

---

reactant: C[C@@H]1CC[C@H](C)/C1=C/N
product: C[C@@H]1CC[C@H](C)[C@@H]1C=N
reaction energy: 1 kcal/mol
barrier: 71 kcal/mol

---

reactant: O[C@@]1(F)CCC[C@H]1Cl
product: F.O=C1CCCC1Cl
reaction energy: 11 kcal/mol
barrier: 42 kcal/mol

reactant: O[C@@]1(F)CCC[C@H]1Cl
product: F.OC1=C(Cl)CCC1
reaction energy: 18 kcal/mol
barrier: 53 kcal/mol

reactant: O[C@@]1(F)CCC[C@H]1Cl
product: F.OC1=CCCC1Cl
reaction energy: 19 kcal/mol
barrier: 58 kcal/mol

reactant: O[C@@]1(F)CCC[C@H]1Cl
product: Cl.OC1(F)C=CCC1
reaction energy: 19 kcal/mol
barrier: 60 kcal/mol

reactant: O[C@@]1(F)CCC[C@H]1Cl
product: FC1=CCCC1Cl.O
reaction energy: 24 kcal/mol
barrier: 80 kcal/mol

reactant: O[C@@]1(F)CCC[C@H]1Cl
product: CCCC(Cl)C(=O)F
reaction energy: 3 kcal/mol
barrier: 84 kcal/mol

reactant: O[C@@]1(F)CCC[C@H]1Cl
product: O=C(F)CCCCCl
reaction energy: -1 kcal/mol
barrier: 85 kcal/mol

reactant: O[C@@]1(F)CCC[C@H]1Cl
product: O[C@H]1CC[C@@H](Cl)[C@H]1F
reaction energy: 18 kcal/mol
barrier: 120 kcal/mol